Calculated barriers (gas phase, no zero-point energy; relative to separate molecules; ±0.8 kcal/mol)

CO/[CH:1]=C\[CH2:2][Cl:3].C[S+](C)[CH2-:4] → CO[CH:1](C=[CH2:2])[CH2:4][S+](C)C.[Cl-:3] (exchange): broken C2–Cl3; formed C1–C4; activation energy 16.1 kcal/mol

CO/C=[CH:1]\CCl.C[S+](C)[CH2-:2] → CO[CH-][CH:1](CCl)[CH2:2][S+](C)C (addition): formed C1–C2; activation energy 37.3 kcal/mol

* * *

C[C:2]1=C(P)[CH:3]1C.OC1C[S:1]S1 → C/[C:2](=C(\P)[CH-:3]C)[S+:1]1CC(O)S1 (two become one): broken C2–C3; formed S1–C2; activation energy 34.1 kcal/mol

C1SSC1[OH:1].CC1[C:2](C)=[C:3]1P → C[C@@H]1[C@H:2](C)[C@@:3]1(P)[O:1][C@@H]1CSS1 (addition): broken O1–H4; formed O1–C3, H4–C2; activation energy 41.1 kcal/mol

* * *

OC(Cl)[CH:2]=[O:1].SNOC(=[CH2:3])[CH3:4] → O[C@@H](Cl)[C@@H:2]([OH:1])[CH2:3]C(ONS)=[CH2:4] (addition): broken C4–H5; formed O1–H5, C2–C3; activation energy 17.7 kcal/mol

CC(=[CH2:6])[O:7][NH:8][SH:9].[O:1]=[CH:2][CH:3]([OH:4])[Cl:5] → CC([CH3:6])=[O:7].[NH:8]=[S:9].[OH:1][CH:2]([CH:3]=[O:4])[Cl:5] (loss of acetone): broken C3–Cl5, O4–H10, O7–N8, S9–H11; formed O1–H11, C2–Cl5, H10–C6; activation energy 23.1 kcal/mol

C=C(C)O[NH:3]S.OC(Cl)[CH:2]=[O:1] → C=C(C)O[N:3](S)[C@@H:2]([C@@H](O)Cl)[OH:1] (addition): broken N3–H4; formed O1–H4, C2–N3; activation energy 30.3 kcal/mol